Isomers by computed energy, kcal/mol (electronic energies, gas phase; best shapes found; from a machine-learned potential, ±0.6 kcal/mol)

CC(=O)[C@H](C)[C@H](C)Br < C=C[C@](C)(O)[C@H](C)Br < C/C(Br)=C(/C)C(C)O < C=C([C@@H](C)O)[C@H](C)Br < C[C@H]1O[C@]1(C)[C@H](C)Br
0.0, 14.6, 15.4, 16.8, 22.3